Lowest calculated barriers found (gas phase, no zero-point energy; reactants and products apart; closed-shell steps only)

**C#CNCN=S.NCN1CS1**
- C#CNCNSNCN1CS1: barrier 27.5 ± 2.1 kcal/mol, reaction energy -25.3 ± 2.1 kcal/mol  (addition)
- S=NCN[C]CNCN1CS1: barrier 58.7 ± 2.1 kcal/mol, reaction energy -2.5 ± 2.1 kcal/mol  (addition)
- C=C(NCN=S)NCN1CS1: barrier 66.5 ± 2.2 kcal/mol, reaction energy -40.6 ± 2.1 kcal/mol  (addition)


**NC(N)C1CCO1**
- N.N=CC1CCO1: barrier 56.1 ± 0.5 kcal/mol, reaction energy 15.4 ± 0.5 kcal/mol  (loss of ammonia)
- C=CC(N)N.C=O: barrier 64.3 ± 0.5 kcal/mol, reaction energy 14.5 ± 0.5 kcal/mol  (retro-[2+2] cycloaddition)
- C=C.NC(N)C=O: barrier 65.1 ± 0.5 kcal/mol, reaction energy 8.7 ± 0.5 kcal/mol  (retro-[2+2] cycloaddition)


**CSC(C)(C)C=O**
- C=S.CC(C)=CO: barrier 45.5 ± 0.5 kcal/mol, reaction energy 36.6 ± 0.5 kcal/mol
- C=C(C)C=O.CS: barrier 64.8 ± 0.6 kcal/mol, reaction energy 22.3 ± 0.5 kcal/mol  (loss of methanethiol)
- C=O.C=[S+][C-](C)C: barrier 73.6 ± 0.6 kcal/mol, reaction energy 65.2 ± 0.5 kcal/mol  (loss of formaldehyde)
- CC1(C)SCC1O: barrier 85.8 ± 0.5 kcal/mol, reaction energy 5.2 ± 0.5 kcal/mol